Easiest reactions found, calculated (electronic energies, gas phase; relative to separate molecules; products apart, ions in contact; closed-shell steps only; from a machine-learned potential, ±0.6 kcal/mol)

Start: C[C@@]1(O)CC[C@H](Cl)C1

| product | barrier (kcal/mol) | reaction energy (kcal/mol) | kind |
|---|---|---|---|
| CC1(O)CC=CC1.Cl | 57.0 | 16.8 | loss of hydrogen chloride |
| CC1(O)C=CCC1.Cl | 58.4 | 17.2 | loss of hydrogen chloride |
| CC1=CC(Cl)CC1.O | 65.6 | 10.1 | loss of water |
| CC1=CCC(Cl)C1.O | 66.8 | 11.3 | loss of water |
| C=C1CCC(Cl)C1.O | 69.0 | 14.3 | loss of water |
| C[C@@]1(O)CCC[C@@H]1Cl | 75.1 | -2.7 |  |
| CCC(Cl)CC(C)=O | 81.5 | 0.6 |  |
| CC(=O)CCC(C)Cl | 81.9 | -1.2 |  |
| C.O=C1CCC(Cl)C1 | 90.3 | 6.4 | loss of methane |

* * *

Start: C=C(C)CBr.NN

| product | barrier (kcal/mol) | reaction energy (kcal/mol) | kind |
|---|---|---|---|
| CC(C)(CBr)NN | 49.4 | -24.3 | addition |
| C=C(C)C[NH2+]N.[Br-] | 49.6 | -15.0 | substitution at carbon |
| CC(CBr)CNN | 76.1 | -17.9 | addition |